Calculated relative energies of isomers, eV (gas phase, electronic energies; best shapes found; from a machine-learned potential, ±0.02 eV)

isomer,energy
Cc1cc(S)c(C)[nH]1,0.00
C=C/C=C(/S)C(C)=N,1.44
C=C/C=C(/S)C(=C)N,1.49
C=C=C/C(S)=C(/C)N,2.00
C=C=CC(=S)C(C)N,2.03